Computed reactions, easiest found (gas phase, no zero-point energy; reactants and products apart; closed-shell steps only)

Start: S=C1N=C2C[C@H]1[C@@H](Br)O2

| product | barrier (kJ/mol) | reaction energy (kJ/mol) | kind |
|---|---|---|---|
| C=C1N=C2S[C@@H]2[C@@H](Br)O1 | 66 ± 3 | -116 ± 3 | [1,5] shift of a group |
| O=C1C[C@@H]2C(=N1)S[C@H]2Br | 72 ± 9 | -274 ± 3 | [1,5] shift of a group |
| SC1=N[C@@]23C[C@@]12[C@@H](Br)O3 | 199 ± 3 | +74 ± 3 |  |


Start: C=CC(F)CN(C)CO

| product | barrier (kJ/mol) | reaction energy (kJ/mol) | kind |
|---|---|---|---|
| C=CC(F)CNC.C=O | 166 ± 3 | +75 ± 3 | loss of formaldehyde |
| C=C/C=C/N(C)CO.F | 255 ± 3 | +10 ± 3 | loss of hydrogen fluoride |
| CN1COCCC(F)C1 | 257 ± 3 | -42 ± 3 |  |
| CN(CO)C/C=C\CF | 282 ± 3 | +12 ± 3 | [1,3] shift of a group |
| C=C=CCN(C)CO.F | 315 ± 3 | +101 ± 3 | loss of hydrogen fluoride |
| C[C@H]1CN(CO)C[C@@H]1F | 395 ± 3 | -84 ± 3 |  |


Start: COCC(N)(CO)SSC

| product | barrier (kJ/mol) | reaction energy (kJ/mol) | kind |
|---|---|---|---|
| COCC(=N)CO.CSS | 200 ± 3 | +89 ± 3 |  |
| COC/C(=C\O)SSC.N | 316 ± 3 | +52 ± 3 | loss of ammonia |
| C=S.COCC(N)(S)CO | 321 ± 3 | +154 ± 3 |  |
| C=O.COCC(N)SSC | 403 ± 3 | +100 ± 3 | loss of formaldehyde |


Start: C[C@]1(N)C[C@](O)(C=C=O)O1

| product | barrier (kJ/mol) | reaction energy (kJ/mol) | kind |
|---|---|---|---|
| CC1(N)CC(O)=CC(=O)O1 | 103 ± 3 | -148 ± 3 | [1,3] shift of a group |
| CC(N)(O)CC(=O)C=C=O | 156 ± 3 | -71 ± 3 |  |
| C=C=O.CC1(N)CC(=O)O1 | 220 ± 3 | -2 ± 3 | loss of ketene |


Start: COC(=O)/C(Cl)=C/O

| product | barrier (kJ/mol) | reaction energy (kJ/mol) | kind |
|---|---|---|---|
| C=O.O=C=C(Cl)CO | 338 ± 2 | +205 ± 2 | loss of formaldehyde |
| O/C=C(\Cl)C1(O)CO1 | 387 ± 2 | +133 ± 2 |  |
| C=O.O[C]/C(Cl)=C/O | 427 ± 2 | +320 ± 2 | loss of formaldehyde |


Start: CCCC1C=N1.CON(C)C=O

| product | barrier (kJ/mol) | reaction energy (kJ/mol) | kind |
|---|---|---|---|
| CCCC1=N[C@H]1[C@@H](O)N(C)OC | 186 ± 4 | -54 ± 4 | addition |